Isomers by computed energy, kcal/mol (gas phase, no zero-point energy; best shapes found)

| isomer | energy |
|---|---|
| C=NC1COC=N1 | 0.0 |
| C=NC1N=CCO1 | 6.6 ± 0.5 |
| C=N/C=N\CC=O | 11.4 ± 0.5 |
| C=N/C=N/CC=O | 11.5 ± 0.5 |
| C/N=C\N=C/C=O | 13.3 ± 0.5 |
| C=NC1N[C]CO1 | 36.1 ± 0.5 |
| C=NC1=[NH+][CH-]CO1 | 38.1 ± 2.1 |
| CN1C2OC=CN21 | 47.4 ± 0.5 |
| C=N[C]OCC=N | 51.4 ± 0.5 |